Isomers, calculated energies in eV (gas phase, electronic energies; best shapes found; ±0.02 eV)

B[C@]1(O)C(=C)CP(C)[C@H]1C < B[C@]12O[C@@]1(C)CP(C)[C@H]2C < C[C@@H]1P(C)C[C@@]2(C)B[C@@]12O
0.00, 0.20, 0.63

---

C=C1[C@@H](C)C[C@H]2NSN[SiH2][C@H]12 < C#C[C@H]1[SiH2]NSN[C@@H]1CCC < C#CC1[SiH2][NH+]([S-])NC1CCC
0.00, 1.05, 2.78

---

C=C(Cl)N(S)C=O < C=C1OC(Cl)N1S < CC1=[N+](S)[C-](Cl)O1
0.00, 0.92, 2.30

---

CC1(CC=O)CCCC1=O < C[C@]12C=CO[C@@]1(O)CCC2 < C[C@]12CCC=C1O[C@@H](O)C2 < CC1(CC=O)CCC=C1O < C/C(=C/C=O)CCCC=O < C/C(=C/CCC=O)CC=O < C=CCC(C)(C=O)CC=O
0.00, 0.20, 0.52, 0.56, 0.94, 1.01, 1.13